Easiest reactions found, calculated (gas phase, no zero-point energy; products apart; closed-shell steps only)

**C[C@H]1C[C@](C)(S)C[SiH2]P1C**

| product | barrier (kcal/mol) | reaction energy (kcal/mol) | kind |
|---|---|---|---|
| CC1=CC(C)P(C)[SiH2]C1.S | 59.1 ± 0.7 | +18.2 ± 0.7 | loss of hydrogen sulfide |
| C=C1C[SiH2]P(C)C(C)C1.S | 61.8 ± 0.7 | +19.6 ± 0.7 | loss of hydrogen sulfide |
| C=CCC(C)(S)C[SiH2]PC | 72.7 ± 2.1 | +23.5 ± 0.7 |  |
| C[SiH2]P(C)C(C)CC(C)=S | 77.5 ± 0.7 | +12.9 ± 0.7 |  |